Calculated reactions, lowest barriers found (gas phase, electronic energies; products apart; closed-shell steps only; ±0.6 kcal/mol)

Reactions of CC(C)C(=O)C(C)CCl

| product | barrier (kcal/mol) | reaction energy (kcal/mol) | kind |
|---|---|---|---|
| C=C(C)C(=O)C(C)C.Cl | 60.5 | 16.3 | loss of hydrogen chloride |
| C/C(CCl)=C(\O)C(C)C | 71.5 | 10.8 | [1,3] hydrogen shift |
| C=CCCl.CC(C)C=O | 83.3 | 31.9 |  |
| CC(C)=C=O.CCCCl | 87.3 | 29.9 |  |

---

Reactions of CC(F)(CO)C1[BH2-][SH+]1

| product | barrier (kcal/mol) | reaction energy (kcal/mol) | kind |
|---|---|---|---|
| BSCC(C)(F)CO | 37.3 | -14.9 |  |
| CC(F)(CO)CBS | 38.0 | -26.3 |  |
| C=C(CO)C1[BH2-][SH+]1.F | 61.4 | 17.8 | loss of hydrogen fluoride |
| C/C(CO)=C1/[BH2-][SH+]1.F | 65.6 | 20.4 | loss of hydrogen fluoride |
| C=O.CC(F)C1[BH2-][SH+]1 | 100.4 | 22.4 | loss of formaldehyde |

---

Reactions of FC1=N[C@@]12ON=CO[C@@H]2Cl

| product | barrier (kcal/mol) | reaction energy (kcal/mol) | kind |
|---|---|---|---|
| N=C(F)C1=C(Cl)OC=NO1 | 44.5 | -24.9 |  |

---

Reactions of NPOC(=O)C(=O)Cl

| product | barrier (kcal/mol) | reaction energy (kcal/mol) | kind |
|---|---|---|---|
| Cl.O=c1[nH][pH]oc1=O | 25.8 | 0.8 | loss of hydrogen chloride |
| NP(Cl)OC(=O)C=O | 36.7 | -17.2 |  |
| O=C1OPNC1(O)Cl | 45.3 | -0.8 |  |
| N=P.O=C(O)C(=O)Cl | 51.8 | 42.4 |  |